Calculated reaction path (gas phase, electronic energies; from a machine-learned potential, ±3 kJ/mol)

N#CC(C=S)/C(Cl)=N\CO → N#C[C@H]1CS[C@@]1(Cl)/N=C\O

Reactant (Å):
N -0.68 0.56 2.37
C -0.82 0.62 1.22
C -0.99 0.64 -0.23
C -0.22 1.80 -0.85
S 0.73 1.71 -2.13
C -0.68 -0.73 -0.84
Cl -1.90 -1.21 -1.99
N 0.28 -1.50 -0.63
C 1.37 -1.11 0.28
O 1.29 -1.81 1.48
H -2.05 0.84 -0.41
H -0.41 2.75 -0.34
H 1.39 -0.03 0.45
H 2.29 -1.40 -0.21
H 0.66 -1.37 2.06

Transition state (Å), 145 kJ/mol above it:
N -1.28 0.16 2.34
C -1.20 0.40 1.21
C -0.94 0.59 -0.22
C 0.34 1.36 -0.53
S 0.50 1.52 -2.26
C -0.72 -0.79 -0.82
Cl -1.96 -1.48 -1.75
N 0.31 -1.49 -0.54
C 1.32 -1.08 0.25
O 1.32 -1.19 1.56
H -1.79 1.07 -0.70
H 0.45 2.26 0.07
H 1.17 0.66 -0.13
H 2.32 -1.07 -0.18
H 0.42 -1.15 1.92

Product (Å), at -38 kJ/mol:
N -1.04 -0.03 2.51
C -0.98 0.31 1.40
C -0.85 0.72 0.02
C 0.17 1.81 -0.33
S 0.32 1.13 -2.02
C -0.35 -0.31 -1.07
Cl -1.75 -1.12 -1.82
N 0.66 -1.28 -0.94
C 1.28 -1.79 0.03
O 1.22 -1.64 1.36
H -1.83 1.04 -0.33
H -0.21 2.83 -0.28
H 1.10 1.72 0.22
H 2.06 -2.51 -0.21
H 0.47 -1.12 1.67

Bond lengths, start to saddle to product (Å; atoms in order): C9-H13 1.09, 1.79, 3.52; C4-H13 2.76, 1.15, 1.09; S5-C6 3.09, 2.99, 1.85